Lowest calculated barriers found (gas phase, no zero-point energy; closed-shell steps only; from a machine-learned potential, ±0.03 eV)

# C/N=C1/C=C(C)CCC(C)O1

| product | barrier (eV) | reaction energy (eV) |
|---|---|---|
| C/C=C/C/C(C)=C\C(=O)NC | 2.48 | -0.25 |